Calculated reactions, lowest barriers found (gas phase, no zero-point energy; products apart; ±3 kJ/mol)

reactant: NC[C@H](CO)[C@@H](S)C1=C[SiH2]1
product: OC[C@H]1C[NH2+][C@]2(C[SiH2]2)[C@@H]1[S-]
barrier: 161 kJ/mol
reaction energy: 38 kJ/mol

reactant: NC[C@H](CO)[C@@H](S)C1=C[SiH2]1
product: NC[C@@H]1CO[C@@]2(C[SiH2]2)[C@@H]1S
barrier: 234 kJ/mol
reaction energy: -29 kJ/mol

reactant: NC[C@H](CO)[C@@H](S)C1=C[SiH2]1
product: OC[C@H]1CN[C@H]2[SiH2][C@@H]2[C@@H]1S
barrier: 245 kJ/mol
reaction energy: 22 kJ/mol

reactant: NC[C@H](CO)[C@@H](S)C1=C[SiH2]1
product: C=C(CO)C(S)C1=C[SiH2]1.N
barrier: 300 kJ/mol
reaction energy: 66 kJ/mol

reactant: NC[C@H](CO)[C@@H](S)C1=C[SiH2]1
product: C=C(CN)C(S)C1=C[SiH2]1.O
barrier: 317 kJ/mol
reaction energy: 54 kJ/mol

reactant: NC[C@H](CO)[C@@H](S)C1=C[SiH2]1
product: NCCCO.S=CC1=C[SiH2]1
barrier: 342 kJ/mol
reaction energy: 92 kJ/mol

reactant: NC[C@H](CO)[C@@H](S)C1=C[SiH2]1
product: C=O.NCCC(S)C1=C[SiH2]1
barrier: 407 kJ/mol
reaction energy: 86 kJ/mol